Calculated relative energies of isomers, kJ/mol (gas phase, electronic energies; best shapes found; from a machine-learned potential, ±2 kJ/mol)

CO/C(=C\N)C(=O)OC=O  0
CO[C@H]1C(=O)N[C@@H]1OC=O  12
CO[C@]1(C=O)C(=O)O[C@@H]1N  52
COC(=C=O)C(N)OC=O  105

C/C=C\C(=O)C#CCl  0
C=C/C=C(\O)C#CCl  20
C=CC1C(=O)/C1=C\Cl  55
C/C=C1\OC1=C=CCl  143

CSC=C=CF  0
C#CC(F)SC  11
CSC1(F)C=C1  58
CSC1C=C1F  101

[C-]#[N+]C(=C)BSC  0
C=NC(=C)B1CS1  6
C=C1N=CB1SC  23
C=C=N/C=B\SC  134